Easiest reactions found, calculated (gas phase, no zero-point energy; relative to separate molecules; products in contact; machine-learned potential, ±2 kcal/mol)

CC(=S)N(C)C.N=C(CO)N=O
1. C=[N+](C)C(C)=S.N=C(CO)[N-]O; reaction energy +22.9 kcal/mol, Ea = 35.8 kcal/mol